Calculated reactions and barriers (gas phase, electronic energies; reactants and products apart; closed-shell steps only; from a machine-learned potential, ±0.03 eV)

O=[C:1]([OH:2])[O:3]C(OCO)=[S:4] → O=[C:1]=[O:2].OCOC(=[O:3])[SH:4] (loss of carbon dioxide): broken C1–O3, O2–H5; formed S4–H5; Ea = 0.34 eV, reaction energy -1.10 eV

O=C(O)OC(=[S:1])[O:2][CH2:3][OH:4] → O=C(O)OC([SH:1])=[O:2].[CH2:3]=[O:4] (loss of formaldehyde): broken O2–C3, O4–H5; formed S1–H5; Ea = 0.74 eV, reaction energy 0.34 eV

OC(=[O:1])[O:2][C:3](=S)[O:4][CH2:5][OH:6] → OC([OH:1])=[O:2].S=[C:3]=[O:4].[CH2:5]=[O:6] (fragmentation): broken O2–C3, O4–C5, O6–H7; formed O1–H7; Ea = 0.97 eV, reaction energy -0.38 eV

O=[C:1]([OH:2])[O:3]C(=S)OCO → O=[C:1]=[O:2].OCOC(=S)[OH:3] (loss of carbon dioxide): broken C1–O3, O2–H4; formed O3–H4; Ea = 1.54 eV, reaction energy -0.89 eV


C[C@@:1]1(N)C(=O)[C@@:2]1(C)F → C[C:1](=[NH2+])/C([O-])=[C:2](/C)F (ring opening): broken C1–C2; Ea = 0.31 eV, reaction energy -0.64 eV

C[C@@:1]1(N)[C:2](=O)[C@@:3]1(C)F → C/[C:1](N)=[C:3](/C)F.[O+]#[C-:2] (retro-[2+1] cycloaddition): broken C1–C2, C2–C3; Ea = 1.16 eV, reaction energy -1.18 eV

C[C@@]1(N)C(=O)[C@@:1]1([CH3:2])[F:3] → CC1(N)C(=O)[C:1]1=[CH2:2].[FH:3] (loss of hydrogen fluoride): broken C1–F3, C2–H4; formed F3–H4; Ea = 2.97 eV, reaction energy 0.83 eV


CSOCO[NH2:3].S[C@@H]1C[C@@H]1[CH:2]=[CH2:1] → CSOCO[NH:3][CH2:1][CH2:2][C@H]1C[C@H]1S (addition): broken N3–H4; formed C1–N3, C2–H4; Ea = 2.45 eV, reaction energy -0.80 eV